Isomers, calculated energies in kcal/mol (gas phase, no zero-point energy; best shapes found; from a machine-learned potential, ±0.6 kcal/mol)

isomer,energy
S/C=C1\CCC=CS1,0.0
S=CC1CCC=CS1,1.8
S[C@@H]1[C@@H]2C=CC[C@H]1S2,3.4
S=C/C=C/CCC=S,17.8
S=C=CCCCC=S,23.6

---

isomer,energy
CC(OCC=N)C(=O)OCN,0.0
C[C@@H]1O[C@H](C=N)O[C@@H]1OCN,9.9
C[C@@H](C=O)O[C@H](C=N)OCN,18.8